Easiest reactions found, calculated (gas phase, no zero-point energy; reactants and products apart; closed-shell steps only; from a machine-learned potential)

Reactions of C[C@H](CO)[C@H]1CCC1=N
→ C=C(C)C1CCC1=N.O: reaction energy 47 ± 3 kJ/mol, barrier 306 ± 3 kJ/mol  (loss of water)
→ CC(CO)CCCC#N: reaction energy -79 ± 3 kJ/mol, barrier 343 ± 3 kJ/mol
→ C[C@H](CO)[C@H]1C[C@@H]1C=N: reaction energy 28 ± 3 kJ/mol, barrier 347 ± 9 kJ/mol
→ CC[C@@H](C#N)[C@H](C)CO: reaction energy -87 ± 3 kJ/mol, barrier 355 ± 3 kJ/mol
→ C[C@H](CO)[C@H]1CC=C1N: reaction energy 29 ± 3 kJ/mol, barrier 356 ± 3 kJ/mol  ([1,3] hydrogen shift)
Reactions of CC#CCC(N)(N)C=O
→ CC#CCC(O)C(=N)N: reaction energy -32 ± 3 kJ/mol, barrier 145 ± 3 kJ/mol
→ C=C=C(C)OC=C(N)N: reaction energy 67 ± 3 kJ/mol, barrier 185 ± 3 kJ/mol  ([3,3] sigmatropic shift)
→ CC#CCC(=N)C=O.N: reaction energy 52 ± 3 kJ/mol, barrier 221 ± 3 kJ/mol  (loss of ammonia)
→ CC#CC[C@]1(N)N[C@H]1O: reaction energy 74 ± 3 kJ/mol, barrier 240 ± 3 kJ/mol
→ CC#C/C=C(\N)C=O.N: reaction energy 18 ± 3 kJ/mol, barrier 256 ± 3 kJ/mol  (loss of ammonia)
Reactions of C#CC(=O)C(C)=C=O
→ C#CC1=C(C)C(=O)O1: reaction energy 54 ± 1 kJ/mol, barrier 74 ± 1 kJ/mol  (ring closure (ring of 4))
→ C=C=C=O.C=C=C=O: reaction energy 225 ± 1 kJ/mol, barrier 279 ± 1 kJ/mol
→ CC1=C2OC2=CC1=O: reaction energy 279 ± 1 kJ/mol, barrier 331 ± 1 kJ/mol
Reactions of C=N[C@H]1CC(=C)CO[C@@]1(C)Br
→ C=C1CC/N=C/C(C)(Br)OC1: reaction energy 57 ± 3 kJ/mol, barrier 226 ± 3 kJ/mol  ([3,3] sigmatropic shift)
Reactions of CB/N=C1\OCC(=O)C1C
→ CBOCC(=O)C(C)C#N: reaction energy -27 ± 3 kJ/mol, barrier 115 ± 3 kJ/mol
→ CBN=C=C(C)C(=O)CO: reaction energy 63 ± 3 kJ/mol, barrier 296 ± 3 kJ/mol
→ CB/N=C1\OCC(O)=C1C: reaction energy 7 ± 3 kJ/mol, barrier 304 ± 3 kJ/mol
→ CB/N=C1\OC=C(O)C1C: reaction energy 52 ± 3 kJ/mol, barrier 332 ± 3 kJ/mol  ([1,3] hydrogen shift)
→ CB/N=C\C(C)C(=O)C=O: reaction energy 68 ± 3 kJ/mol, barrier 343 ± 3 kJ/mol
→ CB=NC(=O)C(C)C(C)=O: reaction energy -48 ± 3 kJ/mol, barrier 361 ± 3 kJ/mol
Reactions of NC/C(Cl)=C\O.O=C1[C@@H]2C[C@H]12
→ NC[C@](Cl)(C=O)[C@@H]1CC=C1O: reaction energy -183 ± 3 kJ/mol, barrier 68 ± 4 kJ/mol
→ NC[C@](Cl)(C=O)[C@@]1(O)[C@H]2C[C@H]21: reaction energy -76 ± 3 kJ/mol, barrier 94 ± 4 kJ/mol  (addition)
Reactions of CSC(S)C1[NH2+][BH-]1C
→ CBN/C=C\SC.S: reaction energy -49 ± 2 kJ/mol, barrier 226 ± 2 kJ/mol  (loss of hydrogen sulfide)
Reactions of C=C(N)C(Cl)N=C=O
→ NC1(Cl)C=NC(=O)C1: reaction energy -20 ± 2 kJ/mol, barrier 107 ± 2 kJ/mol
→ C=C1NC(=O)NC1Cl: reaction energy -81 ± 2 kJ/mol, barrier 288 ± 2 kJ/mol
→ CC(=N)C(Cl)N=C=O: reaction energy -14 ± 2 kJ/mol, barrier 290 ± 2 kJ/mol  ([1,3] hydrogen shift)
Reactions of C=CC1=C(S)ONC1
→ C/C=C1/CNOC1=S: reaction energy -42 ± 2 kJ/mol, barrier 97 ± 2 kJ/mol  ([1,5] hydrogen shift)
→ C=CC1(C(=O)S)CN1: reaction energy -118 ± 2 kJ/mol, barrier 116 ± 9 kJ/mol  ([1,3] shift of a group)
→ C=CC(=C=S)CNO: reaction energy 59 ± 2 kJ/mol, barrier 194 ± 2 kJ/mol
→ C/C=C1\CNOC1=S: reaction energy -51 ± 2 kJ/mol, barrier 198 ± 2 kJ/mol  ([1,5] hydrogen shift)
→ C=CC1CNOC1=S: reaction energy -28 ± 2 kJ/mol, barrier 212 ± 2 kJ/mol
→ SC12CC=C1CNO2: reaction energy 111 ± 2 kJ/mol, barrier 228 ± 2 kJ/mol  (ring closure (ring of 4))
Reactions of C=C(C)/C(=C1\CO1)C(C)C
→ CC1=C(C(C)C)C(=O)CC1: reaction energy -246 ± 2 kJ/mol, barrier 103 ± 2 kJ/mol  ([1,5] shift of a group)
→ CC(C)=C(C1=CO1)C(C)C: reaction energy 153 ± 2 kJ/mol, barrier 362 ± 9 kJ/mol  ([1,5] hydrogen shift)
Reactions of COC1(N)NC=CO1
→ CO.Nc1ncco1: reaction energy -4 ± 2 kJ/mol, barrier 173 ± 2 kJ/mol  (loss of methanol)
→ COc1ncco1.N: reaction energy -4 ± 2 kJ/mol, barrier 204 ± 2 kJ/mol  (loss of ammonia)
→ COC(N)/N=C\C=O: reaction energy 67 ± 2 kJ/mol, barrier 312 ± 3 kJ/mol
Reactions of C[C@H]1C=C=C(O)[C@@H](Br)[C@H](C)C1
→ C[C@H]1C=CC(=O)[C@@H](Br)[C@H](C)C1: reaction energy -140 ± 3 kJ/mol, barrier 150 ± 3 kJ/mol  ([1,3] hydrogen shift)
→ C[C@@H](CBr)C[C@@H](C)C=C=C=O: reaction energy 11 ± 3 kJ/mol, barrier 384 ± 3 kJ/mol
→ C=C=C(O)[C@@H](Br)[C@H](C)/C=C\C: reaction energy 39 ± 3 kJ/mol, barrier 386 ± 3 kJ/mol